Lowest calculated barriers found (electronic energies, gas phase; relative to the pair in contact; products in contact; closed-shell steps only; ±3 kJ/mol)

reactant: C=[N+](C)C.CC(=O)Br
product: C[N+](C)=CC(C)(O)Br
barrier: 307 kJ/mol
reaction energy: 13 kJ/mol

reactant: C=[N+]([O-])[O-].CCC1=CCC1
product: C=[C-]C(=C)CC.C[N+](=O)[O-]
barrier: 289 kJ/mol
reaction energy: 93 kJ/mol

reactant: C=[N+]([O-])[O-].CCC1=CCC1
product: CC/C(=C/[O-])CCCN=O
barrier: 331 kJ/mol
reaction energy: -145 kJ/mol

reactant: C=C[O-].Nc1ccccn1
product: C=CO.N=c1cccc[n-]1
barrier: 15 kJ/mol
reaction energy: 11 kJ/mol

reactant: C=C[O-].Nc1ccccn1
product: C=C([O-])C1(N)C=CCC=N1
barrier: 244 kJ/mol
reaction energy: 95 kJ/mol

reactant: C=C[O-].Nc1ccccn1
product: C=CO.N#C/C=C\C=[C-]\N
barrier: 365 kJ/mol
reaction energy: 241 kJ/mol